Computed barriers and reaction energies (gas phase, no zero-point energy; relative to separate molecules; machine-learned potential, ±0.04 eV)

reactant: CN1OC[CH:4]=[CH:3]1.Cl[C:1]1=C[CH2:2]SS1
product: CN1OC[CH2:4][C@H:3]1[C@:1]1(Cl)C=[CH:2]SS1
bonds: broken C2–H5; formed C1–C3, H5–C4
barrier: 1.46 eV
reaction energy: -1.29 eV